Ring closure (ring of 4), calculated barrier (gas phase, electronic energies; closed-shell steps only)

(barrier; eV)
- C=CC1=CCC=C(C)C1 → CC1=CCC2CC=C2C1: 2.09 ± 0.02
- Cl/C=C/c1ccc(Cl)cc1 → ClC1=C[C@H]2C(=C[C@@H]2Cl)C=C1: 2.37 ± 0.03
- COc1ccc(/C=C/Cl)cc1 → COC1=C[C@H]2C(=C[C@@H]2Cl)C=C1: 2.45 ± 0.03
- CCC1=NC(=C=S)CCC1 → CCC12CCCC(=N1)C2=S: 2.47 ± 0.03
- O=[N+]([O-])c1cccc(Cl)c1 → [O-][N+]1=C2C=CC=C(Cl)C2O1: 2.85 ± 0.03
- O=[N+]([O-])c1ccc(C(F)F)cc1 → [O-][N+]1=C2C=CC(C(F)F)=CC2O1: 2.85 ± 0.04